Loss of ammonia, calculated (electronic energies, gas phase; products apart; closed-shell steps only; ±2 kJ/mol)

(barrier, reaction energy; kJ/mol)
C=NC(NN)SP(C)Br → C=NC(=N)SP(C)Br.N: 238, -66
CC1([C@H]2N[C@@H]2N)CC1 → CC1(C2C=N2)CC1.N: 245, 110
CC[C@](N)(C(=O)O)[C@H](C)S → C/C=C(\C(=O)O)C(C)S.N: 301, 71
CO[C@H]1N[C@@]1(C)N → COC1N=C1C.N: 229, 86
NSC1=CCC1=O → N.O=C1C=CC1=S: 277, 37
C[C@]1(O)COC[C@@H]1N → CC1(O)C=COC1.N: 302, 44
CC[C@H](C)C(=O)C[C@@H](N)O → CCC(C)C(=O)CC=O.N: 190, 59
CC(C)(C)C(=N)N → CC(C)(C)C#N.N: 269, 29
CC(C)(C)C(=N)N → CC1(C)CC1=N.N: 377, 193
NC1(F)CCC1 → FC1=CCC1.N: 342, 123
C[C@H]1CCC[C@]1(N)S → CC1CCC=C1S.N: 321, 53
CCC(N)(CS)CCO → CC/C(=C/S)CCO.N: 277, 58